Easiest reactions found, calculated (gas phase, no zero-point energy; reactants and products apart; machine-learned potential)

Start: C/N=C(/N)Cl.O=C=C1CSN1
  CN(C(=N)Cl)/C(O)=C1\CSN1   energy change -105 ± 3 kJ/mol, barrier -12 ± 3 kJ/mol  (addition)
  C=NC(N)(Cl)O/C=C1/CSN1   energy change -45 ± 3 kJ/mol, barrier 132 ± 3 kJ/mol  (addition)

---

Start: C/C(O)=C1\CC(S)(Cl)O1
  C/C(O)=C1\CC(=S)O1.Cl   energy change 29 ± 3 kJ/mol, barrier 135 ± 3 kJ/mol  (loss of hydrogen chloride)
  C/C(O)=C(/[O-])CC(=[SH+])Cl   energy change 99 ± 9 kJ/mol, barrier 155 ± 9 kJ/mol  (ring opening)
  C/C(O)=C(/O)CC(=S)Cl   energy change -63 ± 3 kJ/mol, barrier 161 ± 3 kJ/mol
  CC(O)C(=O)CC(=S)Cl   energy change -86 ± 3 kJ/mol, barrier 194 ± 3 kJ/mol
  CC(=O)[C@]1(O)C[C@@]1(S)Cl   energy change -29 ± 3 kJ/mol, barrier 238 ± 9 kJ/mol
  C=C=C(C)O.O=C(S)Cl   energy change 45 ± 3 kJ/mol, barrier 253 ± 3 kJ/mol  (retro-[2+2] cycloaddition)
  C/C(O)=C1\C=C(Cl)O1.S   energy change 134 ± 3 kJ/mol, barrier 287 ± 3 kJ/mol  (loss of hydrogen sulfide)

---

Start: CC1=C2C1CCON2C
  C/N=C1/[C@H](C)[C@H]1CC=O   energy change -235 ± 3 kJ/mol, barrier 106 ± 3 kJ/mol